[1,5] shift of a group: 12 computed examples (electronic energies, gas phase; closed-shell steps only)

reaction energy, barrier in kcal/mol
- O=C(C#CCCl)N1CCCO1 → O=[N+]1CCCC(CCl)=C=C1[O-]: +25.4 ± 2.1, 67.4 ± 0.8
- C=C/N=C(/CO)SSC → CSC/C=N\C(=S)CO: +1.3 ± 0.6, 51.7 ± 0.6
- CC#C/C(SNO)=C(\C)CN → C=C(C)C(=C=C(C)N)SNO: -3.5 ± 0.8, 80.9 ± 0.8
- CC1=C(N=O)CCCC1(C)[SiH3] → CC1=C(C)/C(=N\O[SiH3])CCC1: -34.9 ± 0.8, 37.0 ± 0.8
- CC1=C(C)C(C)(F)C=N1 → CC1=NC(F)C(C)=C1C: -6.7 ± 0.6, 40.0 ± 0.6
- CC1=C(C)C(C)(F)C=N1 → CC1=NC(C)C(F)=C1C: -6.0 ± 0.6, 41.6 ± 0.6
- CNC(=C=C=S)C(NC)OC → CNC(OC)C(=N)C#CSC: +10.3 ± 0.8, 76.1 ± 0.8
- C=C1ON=C1N(S)CBr → C=C1[SH+]N(CBr)/C1=N/[O-]: +56.6 ± 0.7, 65.7 ± 0.6
- C=N/C(O)=C\SC=O → O=CC/N=C(/O)C=S: +1.9 ± 0.6, 39.8 ± 0.6
- CC1=CC(F)C(S)=C1C → CC1=C(C)C(F)(S)C=C1: +2.0 ± 0.6, 48.9 ± 0.7
- O=C/C(CO)=N\CCl → C=N/C(=C\OCl)CO: +50.5 ± 0.6, 57.8 ± 2.1
- CC1=CC(F)C(S)=C1C → CC1=C(C)C(F)C=C1S: +1.2 ± 0.6, 53.3 ± 0.6